Computed activation energies (gas phase, no zero-point energy; closed-shell steps only; from a machine-learned potential)

C#CCN(C=O)CCN
- C#CCN1CCNC1O: Ea = 201 ± 3 kJ/mol
- C=C=CO/C=N/CCN: Ea = 212 ± 3 kJ/mol  ([3,3] sigmatropic shift)
- C=C=CO/C=N\CCN: Ea = 261 ± 3 kJ/mol  ([3,3] sigmatropic shift)
- C=C=C.NCCN=C=O: Ea = 273 ± 3 kJ/mol
- C#CC/N=C/O.C=CN: Ea = 280 ± 3 kJ/mol
- O=CN1CC=CNCC1: Ea = 346 ± 3 kJ/mol
- C#CCNC=O.C=CN: Ea = 347 ± 3 kJ/mol
- NCCN1C=C=COC1: Ea = 384 ± 3 kJ/mol

* * *

CC(C)(C)CN(C=O)CCN
- C=CN.CC(C)(C)C/N=C/O: Ea = 292 ± 3 kJ/mol

* * *

O=CN(C[SiH3])CCl
- C=[N+](C[SiH3])C([O-])Cl: Ea = 164 ± 2 kJ/mol  ([1,3] shift of a group)
- ClCN1CO[SiH2]C1: Ea = 216 ± 2 kJ/mol
- C=NC=O.[SiH3]CCl: Ea = 374 ± 2 kJ/mol

* * *

C[Si](C)(C)CN(C=O)CCCl
- C=CCl.C[Si](C)(C)C/N=C/O: Ea = 264 ± 3 kJ/mol
- C[Si](C)(C)CNCCCl.[C-]#[O+]: Ea = 353 ± 3 kJ/mol  (loss of carbon monoxide)
- CC[Si](C)(C)N(C=O)CCCl: Ea = 354 ± 3 kJ/mol
- C=CCl.C[Si](C)(C)CNC=O: Ea = 361 ± 3 kJ/mol
- CCCl.C[Si](C)(C)CN=C=O: Ea = 368 ± 3 kJ/mol
- C[Si](C)(C)C.O=C=NCCCl: Ea = 371 ± 3 kJ/mol

* * *

N#Cc1ccc(CN(C=O)CN)cc1
- C=N.N#Cc1ccc(CNC=O)cc1: Ea = 266 ± 4 kJ/mol
- Cc1ccc(C#N)cc1.NCN=C=O: Ea = 386 ± 4 kJ/mol

* * *

COCCN(C=O)CN(C)C
- C.CN(C)CN(C=O)CC=O: Ea = 376 ± 9 kJ/mol  (loss of methane)
- C=O.CCN(C=O)CN(C)C: Ea = 385 ± 9 kJ/mol  (loss of formaldehyde)
- CN(C)CNCCOCC=O: Ea = 397 ± 3 kJ/mol